Calculated reactions (electronic energies, gas phase; closed-shell steps only; ±1.5 kJ/mol)

C[C@H]1O[CH2:4][O:3][C@@:2]12CC2=[CH2:1]>>CC(O[CH:4]=[O:3])[C:2]1=C([CH3:1])C1
broken C2–O3, C4–H5; formed C1–H5
reaction energy -38 kJ/mol, barrier 269 kJ/mol

C=C1C[C@@]12OC[O:1][C@@H:2]2[CH3:3]>>C=C1CC1(OC[OH:1])[CH:2]=[CH2:3]
broken O1–C2, C3–H4; formed O1–H4
reaction energy +39 kJ/mol, barrier 287 kJ/mol

C=C1[CH2:1][C@:2]12[C@@H](C)OC[O:3]2>>C=C1[CH:1]=[C:2]1C(C)OC[OH:3]
broken C1–H4, C2–O3; formed O3–H4
reaction energy +91 kJ/mol, barrier 301 kJ/mol